Computed reactions, easiest found (gas phase, electronic energies; reactants and products apart; closed-shell steps only; machine-learned potential)

CCC=C=NC(C)O

| product | reaction energy (kcal/mol) | barrier (kcal/mol) | kind |
|---|---|---|---|
| CC=O.CCCC#N | -14.0 ± 0.6 | 23.9 ± 0.6 | loss of acetaldehyde |
| C=CO.CCCC#N | -4.7 ± 0.6 | 36.8 ± 0.6 |  |
| C/C=N\C#CCC.O | 22.4 ± 0.6 | 66.2 ± 0.6 | loss of water |

CCC1(F)CS1.NNC(O)=C=O

| product | reaction energy (kcal/mol) | barrier (kcal/mol) | kind |
|---|---|---|---|
| CC[C@]1(F)S[C@H]1[C@@](O)(C=O)NN | -39.3 ± 0.8 | 48.0 ± 0.9 | addition |

CC(=N)C1(CCl)CO1

| product | reaction energy (kcal/mol) | barrier (kcal/mol) | kind |
|---|---|---|---|
| CC(=N)C(C=O)CCl | -19.9 ± 0.6 | 57.1 ± 2.1 |  |
| CC(=N)/C(=C\Cl)CO | -7.0 ± 0.6 | 65.0 ± 0.6 |  |
| CC(=N)CC(=O)CCl | -23.1 ± 0.6 | 69.2 ± 2.1 |  |
| CC1=NC1(CO)CCl | 7.8 ± 0.6 | 75.9 ± 0.6 |  |
| CC#N.ClCC1CO1 | 8.1 ± 0.6 | 100.9 ± 0.6 |  |

C=CB(O)COC(=C)C

| product | reaction energy (kcal/mol) | barrier (kcal/mol) | kind |
|---|---|---|---|
| C=CB1COC(C)(C)O1 | -11.8 ± 0.6 | 41.4 ± 0.7 |  |
| C=C1CCCB(O)CO1 | -8.2 ± 0.6 | 47.9 ± 0.6 |  |
| C=CB1COC(C)CO1 | -1.4 ± 0.6 | 83.4 ± 0.7 |  |
| C=CB(O)C=O.C=CC | 17.8 ± 0.7 | 105.3 ± 0.7 | loss of propene |

CBOCC(BC)NC

| product | reaction energy (kcal/mol) | barrier (kcal/mol) | kind |
|---|---|---|---|
| C=CNC.CBOBC | -21.0 ± 0.6 | 22.3 ± 0.6 |  |

CN1CSC(=O)C(O)O1

| product | reaction energy (kcal/mol) | barrier (kcal/mol) | kind |
|---|---|---|---|
| CN1CS[C@]2(O)O[C@@H]2O1 | 29.1 ± 0.7 | 47.0 ± 0.6 |  |
| CN(O)CSC(=O)C=O | 8.1 ± 0.6 | 50.4 ± 0.6 |  |
| C/N=C\SC(=O)C(O)O | -28.2 ± 0.7 | 56.3 ± 2.1 |  |
| CNCSC(=O)C(=O)O | -45.9 ± 0.6 | 58.8 ± 0.6 |  |
| C=NCSC(=O)C(O)O | -24.6 ± 0.7 | 62.9 ± 0.6 |  |
| C/N=C/SC(=O)C(O)O | -28.1 ± 0.7 | 64.3 ± 2.1 |  |
| CN(C=S)OC(O)C=O | 11.5 ± 0.7 | 67.4 ± 0.6 |  |
| CN1CSC(O)=C(O)O1 | 17.9 ± 0.6 | 75.8 ± 0.7 | [1,3] hydrogen shift |

C/N=C(\C)[Si](C)(C)C

| product | reaction energy (kcal/mol) | barrier (kcal/mol) | kind |
|---|---|---|---|
| C=NC(=C)[Si](C)(C)C.[H][H] | 33.6 ± 0.6 | 65.8 ± 0.6 | loss of hydrogen |
| C/N=C\C[Si](C)(C)C | -2.5 ± 0.6 | 70.4 ± 0.6 |  |
| C.C=NC(C)=[Si](C)C | 46.6 ± 0.6 | 94.8 ± 0.6 | loss of methane |

COCO[C@H](F)[C@@H](C)SC

| product | reaction energy (kcal/mol) | barrier (kcal/mol) | kind |
|---|---|---|---|
| COCO/C=C(/C)SC.F | 21.3 ± 0.7 | 57.2 ± 0.7 | loss of hydrogen fluoride |
| COC.CSC(C)C(=O)F | 2.1 ± 0.7 | 78.5 ± 0.7 |  |
| C=O.CO[C@H](F)[C@@H](C)SC | 15.7 ± 0.7 | 84.0 ± 0.7 | loss of formaldehyde |
| C.C=O.CSC(C)C(=O)F | 5.8 ± 0.7 | 89.5 ± 0.7 |  |

C=C=C[C@](C)(SC)[C@@H]([SiH3])Br

| product | reaction energy (kcal/mol) | barrier (kcal/mol) | kind |
|---|---|---|---|
| C=C/C=C(\C)C([SiH3])Br.C=S | 11.1 ± 0.7 | 39.8 ± 0.7 |  |

NC1(C(O)(Br)Br)CO1

| product | reaction energy (kcal/mol) | barrier (kcal/mol) | kind |
|---|---|---|---|
| Br.NC1(C(=O)Br)CO1 | 3.9 ± 0.6 | 31.2 ± 0.6 | loss of hydrogen bromide |
| N=C(CO)C(O)(Br)Br | -13.8 ± 0.6 | 61.1 ± 0.6 |  |
| NC1(O)COC1(Br)Br | -3.3 ± 0.6 | 85.2 ± 0.6 |  |

CCNC(C)(O)CCl

| product | reaction energy (kcal/mol) | barrier (kcal/mol) | kind |
|---|---|---|---|
| CC(=O)CCl.CCN | 13.9 ± 0.6 | 39.6 ± 0.6 |  |
| CCN/C(C)=C\Cl.O | 17.4 ± 0.6 | 52.2 ± 0.6 | loss of water |
| CC/N=C(/C)CCl.O | 14.3 ± 0.6 | 54.3 ± 0.6 | loss of water |
| CC[NH2+]C(C)(O)[CH-]Cl | 54.3 ± 0.6 | 64.4 ± 0.6 | [1,3] hydrogen shift |
| CCNC(C)=O.CCl | -2.5 ± 0.6 | 69.4 ± 0.6 | loss of chloromethane |
| C.CCNC(=O)CCl | -5.3 ± 0.6 | 75.2 ± 0.6 | loss of methane |
| C=C.CC(N)(O)CCl | 19.1 ± 0.6 | 76.0 ± 0.6 | loss of ethylene |

S=CC1OCCCS1

| product | reaction energy (kcal/mol) | barrier (kcal/mol) | kind |
|---|---|---|---|
| S=CCCO/C=C\S | 16.2 ± 0.6 | 40.9 ± 0.6 |  |
| O=CCCS/C=C\S | -1.4 ± 0.6 | 46.5 ± 0.6 |  |
| O=CCCS/C=C/S | 1.0 ± 0.6 | 62.5 ± 0.6 |  |
| S[C@H]1[C@@H]2CO[C@H]1SC2 | -14.3 ± 0.6 | 63.6 ± 0.6 |  |
| S/C=C1/OCCCS1 | -2.7 ± 0.6 | 65.5 ± 0.6 | [1,3] hydrogen shift |
| OCCCSC=C=S | 12.7 ± 0.6 | 77.0 ± 0.6 |  |